Computed reactant, transition state and product (electronic energies, gas phase; from a machine-learned potential, ±9 kJ/mol)

N#CN1CC(=O)[C@@H]2C[C@@H]21 → N#C[N+]1=CCC=C([O-])C1 (ring opening)

15
reactant, positions in Å
N -0.54 1.99 2.75
C -0.24 1.23 1.92
N 0.15 0.35 0.99
C -0.58 -0.91 0.87
C -0.89 -1.06 -0.63
O -1.63 -1.89 -1.08
C -0.17 -0.00 -1.37
C 1.34 0.01 -1.14
C 0.47 0.88 -0.33
H -1.52 -0.89 1.43
H 0.01 -1.76 1.21
H -0.57 0.35 -2.31
H 1.79 -0.85 -0.66
H 1.93 0.46 -1.93
H 0.50 1.96 -0.41

15
transition state, 197 kJ/mol above the reactant
N -0.05 1.47 3.25
C 0.01 0.99 2.20
N 0.08 0.41 0.99
C -0.86 -0.69 0.75
C -0.92 -1.13 -0.71
O -1.77 -1.97 -1.02
C 0.00 -0.60 -1.65
C 1.10 0.33 -1.24
C 0.61 1.13 -0.08
H -1.87 -0.39 1.04
H -0.58 -1.56 1.35
H -0.10 -0.94 -2.67
H 2.02 -0.23 -1.01
H 1.34 1.00 -2.06
H 1.05 2.08 0.18

15
product, +173 kJ/mol relative to the reactant
N -0.11 1.48 3.25
C -0.04 1.03 2.18
N 0.01 0.48 0.94
C -0.96 -0.64 0.68
C -0.87 -1.23 -0.74
O -1.70 -2.14 -0.89
C 0.05 -0.72 -1.62
C 0.96 0.38 -1.27
C 0.88 0.94 0.06
H -1.96 -0.25 0.85
H -0.75 -1.42 1.41
H 0.12 -1.13 -2.62
H 2.03 0.11 -1.37
H 0.87 1.25 -1.94
H 1.51 1.76 0.39

Changing bonds at start, saddle and product (Å; atoms numbered as listed): C7–C9 1.51, 2.42, 2.51